Easiest reactions found, calculated (gas phase, no zero-point energy; reactants and products apart; closed-shell steps only; ±0.8 kcal/mol)

From COC(=O)OCO.NO

| product | barrier (kcal/mol) | reaction energy (kcal/mol) | kind |
|---|---|---|---|
| COC(O)(NO)OCO | 41.0 | 4.6 | addition |

From CN(C)C.COC(=O)OC[SiH3]

| product | barrier (kcal/mol) | reaction energy (kcal/mol) | kind |
|---|---|---|---|
| C.CN(C)COC(=O)OC[SiH3] | 77.7 | -9.6 |  |
| COC(=O)N(C)C.COC[SiH3] | 84.0 | 1.1 |  |